Lowest calculated barriers found (gas phase, no zero-point energy; reactants and products apart; closed-shell steps only; machine-learned potential)

reaction, barrier, reaction energy (kJ/mol)
CC#CPO.N#CC=C1C=C1>>CC1=C(PO)[C@H](C#N)C2=C[C@@H]21  75 ± 3  -138 ± 3
CC#CPO.N#CC=C1C=C1>>CC#CP(O)C(C#N)C1=CC1  85 ± 4  -111 ± 3
CC#CPO.N#CC=C1C=C1>>CC#CP(O)C(=N)C=C1C=C1  184 ± 3  -69 ± 3
CC#CPO.N#CC=C1C=C1>>C/C=C(/N=C=C=C1C=C1)PO  214 ± 3  33 ± 3
C#COC1CO1.CBC(Cl)CC>>C#CO[C@H](C)OB(C)[C@@H](Cl)CC  120 ± 4  -350 ± 4
C=C(C)[C@](C)(Br)[C@H](C)[SiH3]>>C/C(CBr)=C(\C)C(C)[SiH3]  153 ± 3  -5 ± 3
C=C(C)[C@](C)(Br)[C@H](C)[SiH3]>>Br.C=C(C)C(=C)C(C)[SiH3]  154 ± 3  73 ± 3
C=C(C)[C@](C)(Br)[C@H](C)[SiH3]>>C[C@H]([SiH3])[C@]1(Br)CC1(C)C  334 ± 9  28 ± 3
C=C(CC)CC(C)OC>>C=C(C)CC.C=COC  256 ± 2  87 ± 2
C=C(CC)CC(C)OC>>CC[C@]1(C)CO[C@H](C)C1  376 ± 2  -85 ± 2
C=C(F)O/C(C)=N/C=O>>C=C(F)OC(=C)/N=C\O  133 ± 3  55 ± 3
C=C(F)O/C(C)=N/C=O>>C/C(CC(=O)F)=N/C=O  221 ± 3  -98 ± 3
C=C(O)/C(=C\N)C1(C)CC1>>C/C(O)=C(\C=N)C1(C)CC1  114 ± 3  -16 ± 3
C=C(O)/C(=C\N)C1(C)CC1>>C=C=C(C=N)C1(C)CC1.O  219 ± 3  119 ± 3
C=C(O)/C(=C\N)C1(C)CC1>>C=C/C(C)=C(\CN)C(=C)O  271 ± 9  6 ± 3
C=C(O)/C(=C\N)C1(C)CC1>>C=C(O)/C(C=N)=C(/C)CC  399 ± 3  -21 ± 3